Lowest calculated barriers found (gas phase, electronic energies; relative to separate molecules; products apart, ions in contact)

Start: CC(O)C#CCl.CCSOCl
  CCS(=O)C(Cl)=C=C(C)O.Cl   barrier 43 ± 9 kJ/mol, energy change -221 ± 3 kJ/mol
  CCS/[O+]=C(\[C]Cl)C(C)O.[Cl-]   barrier 92 ± 9 kJ/mol, energy change 63 ± 9 kJ/mol